[R]CC=O with acetic acid (addition): calculated barriers for 5 substituents R (electronic energies, gas phase; relative to separate molecules; lowest routes found; from a machine-learned potential)

R = propargyl: C#CCCC=O.CC(=O)O → C#CCCC(O)OC(=C)O

barrier, kcal/mol
CC(=O)O.O=CCS → C=C(O)OC(O)CS: 36.0 ± 0.6
CC(=O)O.CC=O → C=C(O)OC(C)O: 37.1 ± 0.3
CC(=O)O.O=CCCCl → C=C(O)OC(O)CCCl: 37.9 ± 0.6
C#CCCC=O.CC(=O)O → C#CCCC(O)OC(=C)O: 38.4 ± 0.4
CC(=O)O.O=CCCC(=O)O → C=C(O)OC(O)CCC(=O)O: 39.2 ± 0.5